Lowest calculated barriers found (gas phase, no zero-point energy; reactants and products apart; closed-shell steps only)

Reactions of CCC(=C=S)N=C(C)C
* C=C(C)/N=C(\C=S)CC, barrier 1.35 ± 0.03 eV, ΔE -0.06 ± 0.03 eV
* CC(C)=NC1(C=S)CC1, barrier 2.18 ± 0.09 eV, ΔE 0.23 ± 0.03 eV
* C=C.CC(C)=NC#CS, barrier 2.44 ± 0.03 eV, ΔE 1.72 ± 0.03 eV
* C=C(C)N1C(=S)C1CC, barrier 2.62 ± 0.03 eV, ΔE 0.51 ± 0.03 eV
* C=C(C)NC(=C=S)CC, barrier 2.78 ± 0.03 eV, ΔE 0.36 ± 0.03 eV

---

Reactions of CCC(O)C1=CCOCS1
* C=CC(=S)C(O)CC.C=O, barrier 1.56 ± 0.03 eV, ΔE 1.06 ± 0.03 eV
* CC[C@H]1O[C@@]12CCOCS2, barrier 2.77 ± 0.03 eV, ΔE 0.42 ± 0.03 eV
* C/C=C/C1=CCOCS1.O, barrier 3.14 ± 0.03 eV, ΔE 0.40 ± 0.03 eV
* CC/C=C1\C=COCS1.O, barrier 3.63 ± 0.03 eV, ΔE 0.27 ± 0.03 eV
* C1=CSCOC1.CCC=O, barrier 3.78 ± 0.03 eV, ΔE 0.69 ± 0.03 eV
* CC.O=CC1=CCOCS1, barrier 3.93 ± 0.03 eV, ΔE 0.52 ± 0.03 eV

---

Reactions of CC#CC(=N)N.CC(N)(CS)N1OO1
* CC#CC(=N)NC(C)(CS)N1OO1.N, barrier 2.92 ± 0.04 eV, ΔE 0.00 ± 0.04 eV

---

Reactions of CCSC(C)=O.NOC/C=C\S
* CCS[C@](C)(O)[C@@H](S)/C=C/ON, barrier 1.90 ± 0.04 eV, ΔE -0.22 ± 0.04 eV
* CCS[C@H](C)O[C@@H](C=S)CON, barrier 2.14 ± 0.04 eV, ΔE 0.32 ± 0.04 eV
* C[C]SCC.NOCC(O)C=S, barrier 3.73 ± 0.04 eV, ΔE 2.87 ± 0.04 eV

---

Reactions of CN1CCC([SiH3])C=C1CF
* C[C@H]1C(CF)=NCC[C@@H]1[SiH3], barrier 3.22 ± 0.09 eV, ΔE -0.33 ± 0.03 eV
* C=[N+]1CCC([SiH3])C[C-]1CF, barrier 3.59 ± 0.03 eV, ΔE 1.25 ± 0.03 eV
* [CH2-][NH+]1CCC([SiH3])C=C1CF, barrier 3.70 ± 0.03 eV, ΔE 2.74 ± 0.03 eV
* C=CN(C)C(/C=C/[SiH3])CF, barrier 3.92 ± 0.03 eV, ΔE 0.97 ± 0.03 eV

---

Reactions of C=C(CCCl)C(C)C
* C=CC(=C)C(C)C.Cl, barrier 2.65 ± 0.02 eV, ΔE 0.67 ± 0.02 eV
* C[C@H]1C[C@]1(C)CCCl, barrier 3.50 ± 0.09 eV, ΔE 0.23 ± 0.02 eV
* C=CC(C)C.C=CCl, barrier 5.24 ± 0.03 eV, ΔE 1.16 ± 0.02 eV